Computed barriers and reaction energies (gas phase, electronic energies; reactants and products apart; closed-shell steps only)

C1NC12O[CH:1]=[CH:2]2.CNN[SH:3] → CNN[S:3][C@@H:1]1O[C@]2(CN2)[CH2:2]1 (addition): broken S3–H4; formed C1–S3, C2–H4; energy change -33.5 ± 0.7 kcal/mol, activation energy 35.5 ± 0.7 kcal/mol

C1NC12O[CH:1]=[CH:2]2.C[NH:3]NS → C[N:3](NS)[C@H:1]1O[C@@]2(CN2)[CH2:2]1 (addition): broken N3–H4; formed C1–N3, C2–H4; energy change -32.4 ± 0.7 kcal/mol, activation energy 40.4 ± 0.7 kcal/mol

C1=[CH:1][O:3][C:2]12CN2.CNN[SH:4] → CNN[S:4][CH:1](/C=[C:2]1\CN1)[OH:3] (two become one): broken C2–O3, S4–H5; formed C1–S4, O3–H5; energy change -30.2 ± 0.7 kcal/mol, activation energy 49.7 ± 0.7 kcal/mol

C1NC12O[CH:1]=[CH:2]2.CNN[SH:3] → CNN[S:3][C@H:2]1[C@@]2(CN2)O[CH2:1]1 (addition): broken S3–H4; formed C1–H4, C2–S3; energy change -32.4 ± 0.7 kcal/mol, activation energy 58.8 ± 0.7 kcal/mol

* * *

COC[C@H:1]1NCC[C@@H:2]1[Cl:3] → COC[C:1]1=[CH:2]CCN1.[ClH:3] (loss of hydrogen chloride): broken C1–H4, C2–Cl3; formed Cl3–H4; energy change +14.6 ± 0.6 kcal/mol, activation energy 56.6 ± 0.6 kcal/mol

COC[C@H]1[NH:1]CC[C@@H:2]1Cl → COCC1[NH2+:1]CC[C-:2]1Cl (hydrogen shift): broken C2–H3; formed N1–H3; energy change +63.3 ± 0.6 kcal/mol, activation energy 71.7 ± 0.6 kcal/mol

CO[CH2:1][C@@H:2]1[C@@H](Cl)CC[NH:3]1 → CO/[CH:1]=[CH:2]/C(Cl)CC[NH2:3] (rearrangement): broken C1–H4, C2–N3; formed N3–H4; energy change +8.2 ± 0.6 kcal/mol, activation energy 72.4 ± 0.6 kcal/mol

COC[C@H:1]1[NH:2]CC[C@@H:3]1Cl → COC/[CH:1]=[N:2]\CC[CH2:3]Cl (rearrangement): broken C1–C3, N2–H4; formed C3–H4; energy change +15.8 ± 0.6 kcal/mol, activation energy 109.6 ± 0.6 kcal/mol

* * *

CS[C:1]1(C(C)=[O:2])[CH2:3][PH:4]1 → CS/[C:1](=C(\C)[OH:2])[P:4]=[CH2:3] (rearrangement): broken C1–C3, P4–H5; formed O2–H5; energy change +8.8 ± 0.6 kcal/mol, activation energy 58.1 ± 0.6 kcal/mol

CSC1(C([CH3:1])=[O:2])CP1 → CSC1(C(=[CH2:1])[OH:2])CP1 ([1,3] hydrogen shift): broken C1–H3; formed O2–H3; energy change +12.6 ± 0.6 kcal/mol, activation energy 68.3 ± 0.6 kcal/mol

CC(=O)[C:3]1([S:2][CH3:1])C[PH:4]1 → CC(=O)[C:3](C[PH:4][CH3:1])=[S:2] (rearrangement): broken C1–S2, C3–P4; formed C1–P4; energy change -2.8 ± 0.6 kcal/mol, activation energy 69.8 ± 0.6 kcal/mol

* * *

C[SiH2:1][CH:2]1C=NCC1=[O:3] → C[SiH2:1][O:3]C1=[CH:2]C=NC1 ([1,3] shift of a group): broken Si1–C2; formed Si1–O3; energy change -14.6 ± 0.6 kcal/mol, activation energy 33.2 ± 0.6 kcal/mol

C[SiH2:1][CH:2]1C=N[CH2:3]C1=O → C[SiH3:1].O=C1[CH:2]=CN=[CH:3]1 (fragmentation): broken Si1–C2, C3–H4; formed Si1–H4; energy change +39.8 ± 0.6 kcal/mol, activation energy 63.0 ± 0.6 kcal/mol

C[SiH2:1][CH:2]1C=NC[C:3]1=O → C/[SiH:1]=[CH:2]\C=N/C[CH:3]=O (rearrangement): broken Si1–H4, C2–C3; formed C3–H4; energy change +42.8 ± 0.6 kcal/mol, activation energy 65.2 ± 0.6 kcal/mol

C[SiH2][CH:1]1C=NCC1=[O:2] → C[SiH2][C:1]1=C([OH:2])CN=C1 ([1,3] hydrogen shift): broken C1–H3; formed O2–H3; energy change +4.2 ± 0.6 kcal/mol, activation energy 67.8 ± 0.6 kcal/mol

C[SiH2]C1C=N[CH2:1]C1=[O:2] → C[SiH2]C1C=N[CH:1]=C1[OH:2] ([1,3] hydrogen shift): broken C1–H3; formed O2–H3; energy change +8.8 ± 0.6 kcal/mol, activation energy 75.7 ± 0.6 kcal/mol

* * *

BrC1C[N:1]=[N:2]1.[BH2-]1[C:3]([NH2:4])=[S+:5]1 → BrC1C[N:1]([S:5][BH2-][C:3]#[NH+:4])[NH:2]1 (two become one): broken C3–S5, N4–H6; formed N1–S5, N2–H6; energy change -4.8 ± 0.6 kcal/mol, activation energy 26.7 ± 0.6 kcal/mol

BrC1C[N:1]=[N:2]1.[BH2-]1[C:3]([NH2:4])=[S+:5]1 → BrC1C[NH:1][N:2]1[S:5][BH2-][C:3]#[NH+:4] (two become one): broken C3–S5, N4–H6; formed N1–H6, N2–S5; energy change -2.6 ± 0.6 kcal/mol, activation energy 26.8 ± 0.6 kcal/mol

Br[CH:1]1C[N:2]=N1.N[C:3]1=[S+:4][BH2-]1 → [NH2+]=[CH:3][BH2-][S:4][N:2]1C[C:1](Br)=N1 (two become one): broken C1–H5, C3–S4; formed N2–S4, H5–C3; energy change -7.2 ± 0.6 kcal/mol, activation energy 41.9 ± 0.6 kcal/mol

* * *

C[C@@:1]12NCC[Si@@H:2]1C[N:3]2[F:4] → C[C:1]1=[N:3]C[SiH:2]([F:4])CCN1 (rearrangement): broken C1–Si2, N3–F4; formed Si2–F4; energy change -109.0 ± 0.7 kcal/mol, activation energy 21.0 ± 0.7 kcal/mol

C[C@@:1]12NCC[Si@@H:2]1C[N:3]2[F:4] → C[C@@:1]1([F:4])NCC[Si@@H:2]2C[N:3]12 (rearrangement): broken C1–Si2, N3–F4; formed C1–F4, Si2–N3; energy change -53.6 ± 0.7 kcal/mol, activation energy 23.8 ± 0.7 kcal/mol

* * *

C1C[C@@H:1]2[S:2][C@@H:3]2N1 → C1C[C:1](=[S:2])[CH2:3]N1 (rearrangement): broken C1–H4, S2–C3; formed C3–H4; energy change +4.2 ± 0.4 kcal/mol, activation energy 42.8 ± 0.5 kcal/mol

C1C[C@@H:1]2[S:2][C@@H:3]2N1 → C1C[C:1]([SH:2])=[CH:3]N1 (rearrangement): broken C1–H4, S2–C3; formed S2–H4; energy change +3.5 ± 0.4 kcal/mol, activation energy 46.2 ± 0.4 kcal/mol

C1C[NH:3][C@H:2]2[C@@H]1[S:1]2 → C1C[N:3]=[CH:2]C1[SH:1] (rearrangement): broken S1–C2, N3–H4; formed S1–H4; energy change -0.9 ± 0.4 kcal/mol, activation energy 56.0 ± 0.4 kcal/mol

C1C[C@@H:1]2[S:2][C@@H:3]2N1 → C1C[CH:1]=[C:3]([SH:2])N1 (rearrangement): broken C1–S2, C3–H4; formed S2–H4; energy change +3.3 ± 0.4 kcal/mol, activation energy 61.7 ± 2.1 kcal/mol

C1N[C@@H]2[C@H:2]([CH2:1]1)[S:3]2 → C1NC([SH:3])[CH:2]=[CH:1]1 (rearrangement): broken C1–H4, C2–S3; formed S3–H4; energy change +6.1 ± 0.4 kcal/mol, activation energy 62.1 ± 0.4 kcal/mol

* * *

CC#C[CH:1]([OH:2])[O:3]N → CC#C[CH:1]=[O:2].N[OH:3] (fragmentation): broken C1–O3, O2–H4; formed O3–H4; energy change +12.6 ± 0.5 kcal/mol, activation energy 48.7 ± 0.5 kcal/mol

C[C:1]#C[CH:2](O)[O:3][NH2:4] → C[CH:1]=C=[CH:2]O.[O:3]=[NH:4] (fragmentation): broken C2–O3, N4–H5; formed C1–H5; energy change +31.3 ± 0.5 kcal/mol, activation energy 49.8 ± 0.5 kcal/mol

C[C:1]#C[CH:2](ON)[OH:3] → C[C:1](=C=[CH:2]ON)[OH:3] ([1,3] shift of a group): broken C2–O3; formed C1–O3; energy change +3.0 ± 0.5 kcal/mol, activation energy 64.7 ± 0.5 kcal/mol

CC#[C:1][CH:2](ON)[OH:3] → CC#[CH:1].NO[CH:2]=[O:3] (fragmentation): broken C1–C2, O3–H4; formed C1–H4; energy change +1.6 ± 0.5 kcal/mol, activation energy 69.5 ± 0.5 kcal/mol

C[C:1]#[C:2]C(ON)[OH:3] → C/[CH:1]=[C:2]1\C(ON)[O:3]1 (rearrangement): broken O3–H4; formed C1–H4, C2–O3; energy change +7.7 ± 0.5 kcal/mol, activation energy 75.4 ± 0.5 kcal/mol

NO[CH:2](C#C[CH3:1])[OH:3] → NO[CH:2]=C=C=[CH2:1].[OH2:3] (loss of water): broken C1–H4, C2–O3; formed O3–H4; energy change +26.3 ± 0.5 kcal/mol, activation energy 76.0 ± 0.5 kcal/mol